Partners for c1cc[nH]c1: lowest calculated barriers found (electronic energies, gas phase; reactants and products apart; machine-learned potential, ±0.7 kcal/mol)

performic acid: N=C/C=C\C=O.O=CO, barrier 15.3 kcal/mol, ΔE -38.6 kcal/mol
phosphaethene: C1=C[C@@H]2N[C@H]1CP2, barrier 11.3 kcal/mol, ΔE -11.9 kcal/mol
furan: C1=C[C@@H]2[C@H](N1)[C@H]1C=C[C@@H]2O1, barrier 37.3 kcal/mol, ΔE 10.7 kcal/mol
formonitrile oxide: C1=C[C@@H]2C=NO[C@@H]2N1, barrier 17.2 kcal/mol, ΔE -25.9 kcal/mol
ozone: C1=C[C@@H]2OOO[C@@H]2N1, barrier 3.2 kcal/mol, ΔE -39.1 kcal/mol
isoprene: C=C[C@@]1(C)C[C@@H]2C=C[C@H]1N2, barrier 30.0 kcal/mol, ΔE 0.8 kcal/mol
dimethylborane: CB(C)C1C=CNC1, barrier 16.5 kcal/mol, ΔE -7.3 kcal/mol
cyclopentadiene: C1=C[C@@H]2[C@H](C1)[C@@H]1C=C[C@H]2N1, barrier 27.3 kcal/mol, ΔE -1.1 kcal/mol
1-methoxybutadiene: CO[C@@H]1C=CC[C@@H]2C=CN[C@@H]21, barrier 39.8 kcal/mol, ΔE -14.1 kcal/mol
formaldehyde oxide: OOCC1C=CC=N1, barrier -4.3 kcal/mol, ΔE -40.7 kcal/mol